[1,5] hydrogen shift, calculated (gas phase, electronic energies; closed-shell steps only; machine-learned potential, ±0.6 kcal/mol)

(barrier, reaction energy; kcal/mol)
CCCC(C)=C=C=S | CC/C=C(/C)C#CS | 59 | 4
CC1=C(C)SC=C=C1 | CC1=CC#CSC1C | 66 | 21
NC1=C(C=O)C(F)=CC1 | N=C1CC=C(F)/C1=C/O | 10 | 4
C=C(/N=C\C)C(C)(C)Br | C=C/N=C(\C)C(C)(C)Br | 42 | -1
CC1=C(C=O)C(O)C1 | CC1=CC(O)/C1=C/O | 82 | 12
C=C1N=NCC(=O)C1C | CC1=NN=CC(=O)C1C | 53 | -9
CCC1C=NC(=O)OC1 | CCC1=CN=C(O)OC1 | 83 | 4